Hydrogen transfer between molecules: 9 computed examples (electronic energies, gas phase; relative to the pair in contact; products in contact; machine-learned potential)

reaction energy in kJ/mol
CP(C)CBr.C[O-]>>CO.CP(C)[CH-]Br  -1 ± 2
BrCc1ccco1.[CH2-]C#N>>BrCc1[c-]cco1.CC#N  52 ± 3
NC(=O)CBr.[C-]#N>>C#N.N=C([O-])CBr  46 ± 2
C=C[O-].O=[N+]([O-])CBr>>C=CO.[O-][N+]([O-])=CBr  -6 ± 2
CBr.[OH-]>>O.[CH2-]Br  3 ± 1
C#CCBr.[CH2-]C#N>>CC#N.[C-]#CCBr  -32 ± 2
C[O-].NCCBr>>CO.NC[CH-]Br  39 ± 2
Clc1ccc(CBr)cc1.[OH3+]>>ClC1=CCC(CBr)=C[CH+]1.O  12 ± 3
BrCBr.[C-]#N>>Br[CH-]Br.C#N  52 ± 2